Calculated reactions (gas phase, no zero-point energy; relative to separate molecules; closed-shell steps only; machine-learned potential)

Reactions of CC1C=C1P.NOCNO

| product | barrier (eV) |
|---|---|
| C[C@@H]1C[C@@]1(P)ONCON | 1.98 ± 0.03 |
| C[C@@H]1[C@H](P)[C@H]1ONCON | 2.19 ± 0.03 |
| C[C@@H]1[C@@H](P)[C@@H]1NOCNO | 3.35 ± 0.03 |

Reactions of C=CC(OC/C=C/OC(F)(F)F)SC

| product | barrier (eV) |
|---|---|
| C=CC(=O)SC.C=CCOC(F)(F)F | 2.02 ± 0.04 |
| CS[C@@H]1OC[C@@H]2[C@H]1C[C@@H]2OC(F)(F)F | 2.16 ± 0.10 |
| C=C[C@@H]1OCC[C@H](OC(F)(F)F)CS1 | 4.08 ± 0.04 |

Reactions of C=CC(C=C)OC/C=C/C1CCC1

| product | barrier (eV) |
|---|---|
| C=C/C(=C\C)OC/C=C/C1CCC1 | 3.45 ± 0.02 |
| C=C=CC1CCC1.C=CC(O)C=C | 3.58 ± 0.02 |

Reactions of C[SiH2]C(O)O.NCC(=O)CF

| product | barrier (eV) |
|---|---|
| C[Si@@H](O[C@@H](CN)CF)C(O)O | 1.31 ± 0.03 |
| CC(=O)CN.C[SiH](F)C(O)O | 2.77 ± 0.03 |
| CN.O=C(CF)C[SiH2]C(O)O | 3.64 ± 0.03 |
| F.NCC(=O)CC[SiH2]C(O)O | 4.04 ± 0.09 |

Reactions of CC#CC#C/C(F)=N/N

| product | barrier (eV) |
|---|---|
| CC#CC#C[C]N=N.F | 2.20 ± 0.03 |
| CC#CC1=C(F)C/1=N\N | 3.14 ± 0.03 |
| C=C=C=C=C/C(F)=N/N | 3.42 ± 0.03 |
| CC#CC=C=C(F)N=N | 3.87 ± 0.03 |

Reactions of C=CC(OC/C=C/C(=C)C)OC(F)(F)F

| product | barrier (eV) |
|---|---|
| C/C=C/OC(F)(F)F.C=C(C)/C=C/C=O | 2.16 ± 0.05 |
| C=C(C)/C=C/CO.C=C=COC(F)(F)F | 3.62 ± 0.05 |

Reactions of C=CCOC/C=C\C

| product | barrier (eV) |
|---|---|
| CC1CC=COCC1 | 2.10 ± 0.01 |
| CC1C=COCCC1 | 2.15 ± 0.01 |

Reactions of C=C(C)SC1CC(C)=C1C

| product | barrier (eV) |
|---|---|
| CC(=S)CC1(C)CC=C1C | 1.52 ± 0.03 |
| C=C(C)S.C=C1CC=C1C | 2.81 ± 0.04 |
| C=C=C(C)CCSC(=C)C | 3.39 ± 0.09 |

Reactions of C=CC(OC/C=C/c1ccccc1)C(=O)O

| product | barrier (eV) |
|---|---|
| O=C(O)C1=CCC(c2ccccc2)CCO1 | 1.84 ± 0.03 |

Reactions of C/C=C/N(CN)CCN

| product | barrier (eV) |
|---|---|
| C=N.CC/C=N\CCN | 2.21 ± 0.03 |
| CCC1NCCN1CN | 2.57 ± 0.03 |
| C/C=C/NCCN.C=N | 2.68 ± 0.03 |
| C/C=C/NCCNCN | 3.00 ± 0.03 |
| C=CN(/C=C/C)CN.N | 3.15 ± 0.03 |

Reactions of C/C(=N\C(=O)Br)C(N)CO

| product | barrier (eV) |
|---|---|
| Br.C=C(N=C=O)C(N)CO | 1.39 ± 0.03 |
| C/C(=C\N)NC(=O)Br.C=O | 1.69 ± 0.03 |
| C=C(/N=C(\O)Br)C(N)CO | 1.74 ± 0.03 |

Reactions of C#C[C@@]1(C)CNP[C@@H]1CC=O

| product | barrier (eV) |
|---|---|
| C#C[C@@]1(C)CNP2OCC[C@@H]21 | 1.89 ± 0.03 |
| C=C=C(C)C(CC=O)PN=C | 2.78 ± 0.03 |
| C#C[C@@]1(C)CNP[C@@H]1/C=C/O | 3.08 ± 0.03 |
| C=C1[C@]2(CC=O)PNC[C@]12C | 3.50 ± 0.09 |
| C=C1N2C[C@@]1(C)[C@@H](CC=O)P2 | 3.61 ± 0.04 |